Calculated reactions (gas phase, no zero-point energy; reactants and products apart; closed-shell steps only; from a machine-learned potential)

COC([N:3](N)[CH2:2][CH3:1])=[C:4]1CC1 → CO/C(=[N:3]/N)[CH:4]1CC1.[CH2:1]=[CH2:2] (loss of ethylene): broken C1-H5, C2-N3; formed C4-H5; activation energy 51.8 ± 0.7 kcal/mol, ΔE -3.1 ± 0.7 kcal/mol

COC(=C1CC1)[N:2]([CH2:1]C)[NH2:3] → COC(=C1CC1)/[N:2]=[CH:1]\C.[NH3:3] (loss of ammonia): broken C1-H4, N2-N3; formed N3-H4; activation energy 76.0 ± 0.7 kcal/mol, ΔE -8.9 ± 0.7 kcal/mol

---

CSC1=N[O:1][C:2](=[NH:3])C1 → CS/C(C[C:2]#[N:3])=N/[OH:1] (rearrangement): broken O1-C2, N3-H4; formed O1-H4; activation energy 66.9 ± 0.6 kcal/mol, ΔE +6.2 ± 0.6 kcal/mol

N=C1CC([S:2][CH3:1])=[N:3]O1 → N=C1CC(=[S:2])[N:3]([CH3:1])O1 ([1,3] shift of a group): broken C1-S2; formed C1-N3; activation energy 67.8 ± 0.6 kcal/mol, ΔE +3.3 ± 0.6 kcal/mol

CSC1=NOC(=[NH:1])[CH2:2]1 → CSc1noc([NH2:1])[cH:2]1 (rearrangement): broken C2-H3; formed N1-H3; activation energy 78.9 ± 0.6 kcal/mol, ΔE -7.8 ± 0.6 kcal/mol

CSC1=NO[C:1](=[NH:2])[CH2:3]1 → CSC1=NO[C@@H:1]2[NH:2][C@H:3]12 (rearrangement): broken C3-H4; formed C1-H4, N2-C3; activation energy 79.2 ± 2.1 kcal/mol, ΔE +27.7 ± 0.6 kcal/mol

CS[C:1]1=[N:2][O:3][C:4](=[NH:5])[CH2:6]1 → CS[C:1]#[N:2].[O:3]=[CH:4][N:5]=[CH2:6] (fragmentation): broken C1-C6, N2-O3, C4-C6, N5-H7; formed C4-H7, N5-C6; activation energy 101.9 ± 2.1 kcal/mol, ΔE +2.7 ± 0.6 kcal/mol

CSC1=NO[C:1](=[NH:2])[CH2:3]1 → CS/C(=N/O[C:1]#[N:2])[CH3:3] (rearrangement): broken C1-C3, N2-H4; formed C3-H4; activation energy 103.0 ± 0.6 kcal/mol, ΔE +21.8 ± 0.6 kcal/mol

---

C=C/[C:1](C)=C/[O:2][CH2:3][CH3:4] → C=C[CH:1](C)C=[O:2].[CH2:3]=[CH2:4] (loss of ethylene): broken O2-C3, C4-H5; formed C1-H5; activation energy 49.8 ± 0.3 kcal/mol, ΔE +15.9 ± 0.3 kcal/mol

---

NB1CC1[CH:2]=[CH2:1].O[C@@H]1O[PH:3][C@H]1F → NB1C[C@H]1[C@H:2]([CH3:1])[P:3]1O[C@@H](O)[C@@H]1F (addition): broken P3-H4; formed C1-H4, C2-P3; activation energy 20.4 ± 0.8 kcal/mol, ΔE -30.5 ± 0.8 kcal/mol

C(=[CH2:1])[CH:2]1C[B:3]1[NH2:4].F[C@@H]1PO[C@H]1[OH:5] → C(/[CH3:1])=[CH:2]\C[B:3]=[NH:4].F[C@@H]1PO[C@H]1[OH:5] (exchange): broken C2-B3, N4-H6, O5-H7; formed C1-H7, H6-O5; activation energy 24.9 ± 0.9 kcal/mol, ΔE -12.8 ± 0.8 kcal/mol

F[C@@H]1P[O:5][C@H:4]1[OH:3].NB1CC1[CH:2]=[CH2:1] → NB1C[C@H]1[C@H:2]([CH3:1])[O:5]P[C@@H](F)[CH:4]=[O:3] (two become one): broken O3-H6, C4-O5; formed C1-H6, C2-O5; activation energy 36.5 ± 0.8 kcal/mol, ΔE -28.1 ± 0.8 kcal/mol